Nc1ccc(CO)cc1 with 6 partners: lowest calculated barriers found (gas phase, electronic energies; relative to separate molecules; closed-shell steps only; ±4 kJ/mol)

| partner | products | barrier (kJ/mol) | reaction energy (kJ/mol) |
|---|---|---|---|
| methyl vinyl ether | COCCOCc1ccc(N)cc1 | 278 | -45 |
| formaldehyde oxide | Nc1ccc(COCOO)cc1 | -6 | -203 |
| methyl azide | CN1N=N[C@@H]2C=C(N)C=C[C@@]21CO | 143 | 7 |
| hydroxyborane | NC1=CCC(BO)(CO)C=C1 | 139 | 3 |
| nitrone | CN1C[C@@H]2C(CO)=CC=C(N)[C@@H]2O1 | 87 | -10 |
| formonitrile oxide | N=C1C=CC(CO)=CC1/C=N\O | 69 | -30 |